Calculated relative energies of isomers, kJ/mol (gas phase, no zero-point energy; best shapes found; from a machine-learned potential)

C=C(C)/C(CSN)=C(\C)Cl  0
C=C(Cl)C(CSN)=C(C)C  4 ± 3
CC1(C)CC(Cl)=C1CSN  16 ± 3

C=C/C=N\S  0
C=C/C=[NH+]\[S-]  11 ± 1
C/C=C\N=S  49 ± 8

SC1=PCC1  0
S=C1CCP1  11 ± 1
S=CC1CP1  12 ± 1
SC1=CCP1  21 ± 1
SC1C=CP1  36 ± 1
S=C1C2C[PH2]12  130 ± 2

CN1COC(N)/C1=C\S  0
CN1CO[C@H](N)[C@@]12CS2  14 ± 3
CN(CO)/C(C=S)=C\N  24 ± 3
CN1CO[C@H]2N[C@]21CS  75 ± 3

COC(F)/C(O)=C/O  0
CO/C(=C\O)C(O)F  8 ± 2
CO/C=C(/O)C(O)F  25 ± 2

C[C@]1(Cl)CO[C@](C)(N)C1=O  0
CC1=C(O)[C@](C)(Cl)[C@H](O)N1  19 ± 3
C[C@H](N)C(=O)[C@](C)(Cl)C=O  33 ± 3
C/C(N)=C(\O)C(C)(Cl)C=O  64 ± 3